Calculated reactions, lowest barriers found (electronic energies, gas phase; closed-shell steps only)

Reactant: Cc1ccc(C(CC2CC2)N=O)cc1
Product: CC1=C[C@@H]2ON=C(CC3CC3)[C@@H]2C=C1
Barrier: 265 ± 4 kJ/mol
Reaction energy: 16 ± 4 kJ/mol

Reactant: Cc1ccc(C(CC2CC2)N=O)cc1
Product: C/C=C/CC(N=O)c1ccc(C)cc1
Barrier: 301 ± 9 kJ/mol
Reaction energy: -30 ± 4 kJ/mol

Reactant: Cc1ccc(C(CC2CC2)N=O)cc1
Product: CC/C=C\C(N=O)c1ccc(C)cc1
Barrier: 340 ± 9 kJ/mol
Reaction energy: -18 ± 4 kJ/mol

Reactant: Cc1ccc(C(CC2CC2)N=O)cc1
Product: Cc1ccc(/C(CC2CC2)=N\O)cc1
Barrier: 363 ± 5 kJ/mol
Reaction energy: -70 ± 4 kJ/mol